Calculated reaction path (electronic energies, gas phase; machine-learned potential, ±3 kJ/mol)

CCC(C)(N)[SiH2]F → CCC(C)([NH3+])[SiH-]F ([1,3] hydrogen shift)

Reactant (Å):
C 1.60 -0.83 -1.04
C 0.11 -0.55 -1.09
C -0.46 0.27 0.09
C 0.16 1.66 0.13
N -1.92 0.45 -0.04
Si -0.26 -0.53 1.77
F -1.07 -1.91 1.76
H 2.19 0.08 -1.00
H 1.87 -1.44 -0.18
H 1.91 -1.38 -1.93
H -0.13 0.00 -2.00
H -0.44 -1.49 -1.14
H 1.24 1.63 0.31
H -0.30 2.27 0.91
H -0.00 2.17 -0.82
H -2.13 1.03 -0.85
H -2.38 -0.44 -0.18
H 1.14 -0.85 2.11
H -0.84 0.34 2.81

Transition state (Å), 235 kJ/mol above it:
C 1.44 -1.05 -1.10
C -0.02 -0.61 -1.05
C -0.32 0.27 0.15
C 0.36 1.62 0.11
N -1.81 0.56 0.24
Si -0.20 -0.46 1.96
F -0.25 -2.08 1.75
H 2.11 -0.20 -1.22
H 1.71 -1.57 -0.19
H 1.61 -1.72 -1.94
H -0.28 -0.09 -1.98
H -0.65 -1.50 -1.00
H 1.44 1.50 0.10
H 0.11 2.21 1.00
H 0.07 2.20 -0.77
H -2.10 1.43 -0.19
H -2.36 -0.21 -0.14
H 1.22 -0.24 2.40
H -1.79 0.43 1.50

Product (Å), at 197 kJ/mol:
C 1.68 -0.62 -1.10
C 0.17 -0.54 -0.93
C -0.27 0.23 0.31
C 0.26 1.65 0.34
N -1.79 0.32 0.18
Si -0.18 -0.72 2.07
F -1.23 -1.91 1.46
H 2.11 0.36 -1.28
H 2.14 -1.04 -0.21
H 1.93 -1.25 -1.94
H -0.26 -0.06 -1.83
H -0.24 -1.55 -0.87
H 1.33 1.64 0.51
H -0.19 2.22 1.17
H 0.08 2.19 -0.60
H -2.09 0.73 -0.70
H -2.14 -0.63 0.29
H 1.14 -1.40 1.77
H -2.15 0.87 0.96

Changing bonds at start, saddle and product (Å; atoms numbered as listed): Si6–H19 1.47, 1.88, 2.77; N5–H19 3.04, 1.27, 1.02


C[C@@H]1OCC2=NOC[C@@H]21 → C=COCC1=CCON1

Reactant (Å):
C 0.70 1.39 -0.98
C 0.75 0.80 0.41
O 1.76 -0.22 0.51
C 1.23 -1.48 0.10
C -0.25 -1.26 0.18
N -1.23 -1.81 -0.40
O -2.37 -1.01 -0.17
C -1.90 0.31 0.25
C -0.53 0.06 0.83
H 0.00 2.23 -1.03
H 0.40 0.65 -1.72
H 1.69 1.76 -1.24
H 1.04 1.56 1.14
H 1.53 -1.74 -0.91
H 1.59 -2.24 0.79
H -1.87 0.95 -0.63
H -2.63 0.69 0.96
H -0.54 -0.05 1.92

Transition state (Å), 283 kJ/mol above it:
C 0.78 0.95 -1.37
C 1.18 1.02 -0.03
O 1.93 0.01 0.51
C 1.26 -1.26 0.34
C -0.20 -0.95 0.36
N -0.85 -1.06 -0.83
O -2.12 -0.42 -0.63
C -2.11 0.29 0.62
C -0.78 -0.05 1.20
H 0.34 1.85 -1.78
H -0.11 -0.03 -1.39
H 1.46 0.43 -2.03
H 1.09 1.90 0.60
H 1.54 -1.72 -0.60
H 1.59 -1.89 1.17
H -2.24 1.36 0.43
H -2.95 -0.07 1.22
H -0.44 0.21 2.19

Product (Å), at 114 kJ/mol:
C 1.45 1.75 -0.91
C 1.95 1.34 0.26
O 1.85 0.12 0.83
C 1.19 -0.89 0.08
C -0.29 -0.78 0.15
N -1.03 -1.58 -0.76
O -2.41 -1.42 -0.38
C -2.50 -0.33 0.56
C -1.08 -0.09 0.97
H 1.65 2.76 -1.22
H -0.96 -1.19 -1.70
H 0.85 1.13 -1.56
H 2.52 2.00 0.89
H 1.53 -0.87 -0.96
H 1.51 -1.83 0.52
H -2.95 0.55 0.09
H -3.14 -0.67 1.37
H -0.75 0.56 1.76

Changing bonds at start, saddle and product (Å; atoms numbered as listed): C1–H11 1.09, 1.33, 3.89; C2–C9 1.53, 2.55, 3.42; N6–H11 3.23, 1.38, 1.02


COCO/C(C)=[O+]\CS(C)(=O)=O → C/C(CO)=[O+]/CS(C)(=O)=O.C=O (loss of formaldehyde)

Reactant (Å):
C -1.40 -1.67 -1.71
C -1.15 -0.89 -0.48
O -0.32 -1.19 0.41
O -1.86 0.18 -0.33
C -1.44 1.11 0.68
S 0.13 1.89 0.15
C -0.34 3.46 -0.47
O 0.61 1.09 -0.94
O 0.90 2.04 1.34
H -0.53 -1.56 -2.36
H -1.52 -2.73 -1.47
H -2.28 -1.30 -2.21
H -2.23 1.84 0.77
H -1.24 0.61 1.63
H 0.58 3.93 -0.81
H -1.03 3.33 -1.30
H -0.78 4.04 0.34
C 0.75 -2.32 0.21
O 1.49 -2.35 1.30
C 2.48 -1.31 1.41
H 0.17 -3.23 0.10
H 1.26 -1.99 -0.70
H 3.05 -1.25 0.49
H 2.00 -0.36 1.63
H 3.12 -1.60 2.23

Transition state (Å), 494 kJ/mol above it:
C -0.68 -0.88 -2.17
C -0.66 -0.71 -0.70
O 0.48 -1.03 0.03
O -1.44 0.24 -0.24
C -1.15 0.86 1.01
S 0.13 2.12 0.77
C -0.73 3.50 0.11
O 0.99 1.59 -0.25
O 0.62 2.41 2.07
H -0.23 0.01 -2.60
H -0.12 -1.76 -2.47
H -1.71 -0.96 -2.51
H -2.07 1.31 1.36
H -0.75 0.17 1.75
H 0.04 4.24 -0.12
H -1.25 3.20 -0.79
H -1.41 3.89 0.87
C -0.30 -2.17 0.20
O 1.47 -3.12 0.85
C 2.45 -2.31 0.65
H -0.77 -2.29 1.16
H -0.26 -2.93 -0.55
H 3.13 -2.53 -0.17
H 1.82 -1.30 0.14
H 2.85 -1.77 1.52

Product (Å), at 69 kJ/mol:
C -1.87 -1.56 -1.96
C -1.31 -1.11 -0.67
O 0.23 -1.50 1.17
O -1.88 -0.09 -0.18
C -1.33 0.71 0.90
S 0.21 1.48 0.29
C -0.27 3.10 -0.20
O 0.56 0.72 -0.88
O 1.09 1.55 1.41
H -1.44 -0.92 -2.73
H -1.61 -2.60 -2.17
H -2.95 -1.42 -1.98
H -2.09 1.45 1.10
H -1.07 0.10 1.76
H 0.63 3.55 -0.61
H -1.04 3.03 -0.96
H -0.60 3.65 0.68
C -0.25 -1.94 -0.04
O 2.82 -1.20 0.61
C 3.63 -0.50 1.18
H -0.75 -2.92 0.06
H 0.52 -2.09 -0.81
H 4.64 -0.38 0.77
H 1.20 -1.37 1.08
H 3.38 0.04 2.10

Changing bonds at start, saddle and product (Å; atoms numbered as listed): C2–O3 1.26, 1.38, 2.43; C18–O19 1.32, 2.11, 3.22; C20–H24 1.09, 1.29, 2.58; C2–C18 2.48, 1.75, 1.49; O3–H24 2.75, 1.38, 0.98